Computed reactant, transition state and product (gas phase, no zero-point energy; machine-learned potential, ±0.6 kcal/mol)

C=C1CC(C)=CC1=N → C=C1C=C(C)C=C1N ([1,5] hydrogen shift)

17
reactant, positions in Å
C 0.186 -2.563 -0.353
C 0.122 -1.256 -0.108
C -0.722 -0.221 -0.810
C -0.386 1.059 -0.085
C -1.028 2.349 -0.460
C 0.513 0.851 0.890
C 0.898 -0.564 0.958
N 1.719 -1.162 1.735
H -0.398 -3.024 -1.136
H 0.836 -3.187 0.245
H -1.789 -0.442 -0.743
H -0.480 -0.140 -1.873
H -0.630 3.177 0.122
H -2.106 2.296 -0.298
H -0.877 2.558 -1.520
H 0.912 1.610 1.547
H 2.133 -0.496 2.386

17
transition state, 93 kcal/mol above the reactant
C 0.756 -2.321 -0.945
C 0.371 -1.223 -0.304
C -0.786 -0.311 -0.471
C -0.229 0.997 -0.173
C -0.893 2.281 -0.545
C 0.872 0.870 0.649
C 0.906 -0.549 0.910
N 0.209 -1.091 1.923
H 0.185 -2.707 -1.777
H 1.659 -2.839 -0.661
H -0.888 -0.849 1.122
H -1.500 -0.430 -1.278
H -0.439 3.127 -0.034
H -1.953 2.247 -0.294
H -0.818 2.450 -1.620
H 1.281 1.647 1.276
H 0.171 -0.453 2.719

17
product, 3 kcal/mol relative to the reactant
C 0.189 -2.382 -0.619
C 0.038 -1.090 -0.303
C -0.437 -0.001 -1.163
C -0.376 1.150 -0.459
C -0.746 2.517 -0.915
C 0.124 0.860 0.900
C 0.361 -0.467 1.002
N 0.895 -1.193 2.061
H -0.070 -2.747 -1.604
H 0.589 -3.097 0.086
H 0.498 -2.114 2.158
H -0.767 -0.124 -2.182
H 0.110 3.190 -0.852
H -1.530 2.937 -0.284
H -1.100 2.506 -1.943
H 0.263 1.601 1.674
H 0.865 -0.702 2.939

Changing bonds at start, saddle and product (Å; atoms numbered as listed): C3-H11 1.09, 1.68, 4.05; N8-H11 4.36, 1.38, 1.01